Calculated reaction energies (gas phase, electronic energies; relative to separate molecules; machine-learned potential, ±0.8 kcal/mol)

C1=CCC=C1.FC(F)C1CO1
→ FC(F)[C@@]1([C@H]2C=CCC2)CO1: ΔE -23.1 kcal/mol  (addition)
→ FC(F)[C@@]1([C@@H]2C=CCC2)CO1: ΔE -22.5 kcal/mol  (addition)
→ FC(F)[C@@H]1O[C@@H]1[C@@H]1C=CCC1: ΔE -22.2 kcal/mol  (addition)
→ FC(F)[C@@H]1O[C@H]1[C@@H]1C=CCC1: ΔE -23.2 kcal/mol  (addition)
→ FC(F)[C@@H]1O[C@H]1[C@H]1C=CCC1: ΔE -23.2 kcal/mol  (addition)
→ FC(F)([C@@H]1C=CCC1)[C@H]1CO1: ΔE -24.6 kcal/mol  (addition)
→ FC(F)[C@@H]1C[C@@H]2C=C[C@@H](C2)O1: ΔE -37.5 kcal/mol
→ FC(F)[C@@H]1OC[C@H]2C=C[C@@H]1C2: ΔE -37.6 kcal/mol


C1=CCC=C1.CC(=O)NC1CO1
→ O=C(C[C@@H]1C=CCC1)N[C@@H]1CO1: ΔE -18.9 kcal/mol  (addition)
→ CC(=O)N[C@@H]1O[C@H]1[C@@H]1C=CCC1: ΔE -23.1 kcal/mol  (addition)
→ CC(=O)N([C@@H]1C=CCC1)[C@@H]1CO1: ΔE -13.1 kcal/mol  (addition)
→ CC(=O)NC(C)OC1C=CC=C1: ΔE -29.2 kcal/mol